Computed activation energies (gas phase, electronic energies; closed-shell steps only; from a machine-learned potential)

product, barrier (kJ/mol)

From C=CC(C)(O)SCCO
C=CC(C)=O.OCCS	180 ± 3
C=CC(=C)O.OCCS	230 ± 3
CC1(O)CCOCCS1	273 ± 3
C.C=CC(=O)SCCO	362 ± 3  (loss of methane)

* * *

From C#CN(C#N)C(C)(Br)CC=C
C=C/C=C(/C)Br.C=C=NC#N	218 ± 3
C#CN=C=N.C=CCC(=C)Br	222 ± 3
C#CN1C(=N)CC=CC1(C)Br	371 ± 9

* * *

From CC[C@H]1CC[C@@H](N)CC1
CCC1CC=CCC1.N	325 ± 3  (loss of ammonia)
CC[C@@H]1C[CH-][C@H]([NH3+])CC1	361 ± 3  ([1,3] hydrogen shift)
CCC(CC)CCC=N	445 ± 3

* * *

From C=C(F)ON1CC=CCC1
C1=CCCN=C1.CC(=O)F	80 ± 3
C1=CCN=CC1.CC(=O)F	100 ± 9
C[C@@]1(F)ON2CC=C[C@@H]1C2	229 ± 3

* * *

From C[BH2-]O/C(C)=[O+]\CCC(C)=O
CBOC(C)OCCC(C)=O	66 ± 3  ([1,3] hydrogen shift)
C=CC(C)=O.C[BH2-][OH+]C(C)=O	199 ± 3
C=C/[O+]=C(/C)O[BH2-]C.CC=O	387 ± 3  (loss of acetaldehyde)
C.C[BH2-]O/C(C)=[O+]\CC=C=O	391 ± 3  (loss of methane)

* * *

From C[C@@H]1C(Br)=CO[C@H]1N
C[C@@H](C=N)[C@H](Br)C=O	162 ± 2
C[C@H]1[C@H](N)[C@]1(Br)C=O	166 ± 2  ([1,3] shift of a group)
CC(C=N)/C(Br)=C\O	213 ± 2
Cc1cocc1Br.N	288 ± 2  (loss of ammonia)
CC1=C[C@H](Br)O[C@H]1N	340 ± 9